Partners for NCO: lowest calculated barriers found (gas phase, electronic energies; reactants and products apart)

barrier and reaction energy in kcal/mol
hydrogen cyanide → N=CNCO   54 ± 1   -18 ± 1
hydroxyborane → NCOBO.[H][H]   26 ± 1   -26 ± 1
ozone → NC(O)OOO   17 ± 2   -54 ± 1
methyl vinyl ether → COC(C)OCN   46 ± 1   -21 ± 1
imidazole → NCOC1NC=CN1   42 ± 1   11 ± 1
formonitrile oxide → OCN/C=N\O   20 ± 1   -36 ± 1
acetic acid → C=N.CC(=O)O.O   20 ± 1   15 ± 1
1,3-butadiene → C/C=C\CC(N)O   52 ± 2   -25 ± 1